Calculated barriers for different R in [R]c1ccc(OC)[nH]1 ([1,5] hydrogen shift) (gas phase, electronic energies; lowest routes found; machine-learned potential, ±0.6 kcal/mol)

R = dimethylphosphino: COc1ccc(P(C)C)[nH]1 → COC1=NC(P(C)C)C=C1

barrier relative to R = H, reaction energy (kcal/mol)
- chloro  2.7  1.6
- dimethylphosphino  -0.5  3.7
- H  0.0  2.5
- methoxy  4.0  2.5
- methyl  -0.1  3.0
(R = H: 47.5 kcal/mol)